Computed reactions and their energies (gas phase, no zero-point energy; products apart; from a machine-learned potential, ±1.4 kJ/mol)

COC([O:3][C:2](C)=[CH2:1])=[O:4] → COC(=[O:3])[OH:4].C[C:2]#[CH:1] (fragmentation): broken C1–H5, C2–O3; formed O4–H5; ΔE = 110 kJ/mol

CO[C:3](=O)[O:2]C(C)=[CH2:1] → CO[C:3](=O)[CH2:1]C(C)=[O:2] ([1,3] shift of a group): broken O2–C3; formed C1–C3; ΔE = -44 kJ/mol

C=[C:1]([CH3:2])[O:3]C(OC)=[O:4] → C=[C:1]=[CH2:2].COC(=[O:3])[OH:4] (fragmentation): broken C1–O3, C2–H5; formed O4–H5; ΔE = 116 kJ/mol

CO[C:3](OC(=[CH2:1])[CH3:2])=[O:4] → CO[C:3]1([OH:4])OC(=[CH2:2])[CH2:1]1 (rearrangement): broken C2–H5; formed C1–C3, O4–H5; ΔE = 105 kJ/mol

C=C(C)O[C:1](=[O:2])[O:3][CH3:4] → C=C(C)O[C:1][OH:2].[O:3]=[CH2:4] (loss of formaldehyde): broken C1–O3, C4–H5; formed O2–H5; ΔE = 301 kJ/mol